Addition: 10 computed examples (gas phase, no zero-point energy; relative to separate molecules; closed-shell steps only; from a machine-learned potential, ±0.8 kcal/mol)

(reaction energy, barrier; kcal/mol)
- O=C=NC(=O)N=O.SC1NC[SiH2]1 → O=C=NC(=O)N(O)[Si@H]1CN[C@H]1S: -62.8, 35.2
- CN1C/C1=N\Cl.[O-]C(F)=C=[NH+]P → CN1CC1(NCl)/C(=N/P)C(=O)F: -59.0, -2.8
- C=C1N/C1=C/C.CC1=C(S)ON1 → C=C1N[C@]1(CC)[C@]1(C)NOC1=S: -55.1, 15.9
- C=CC(C)C=C.OCNF → C=CC(C)CCOCNF: -12.7, 56.3
- C/N=N\C1CO1.Cc1ccoc1O → CC1=C(O)OCC1N(C)/N=C1\CO1: -11.2, 41.5
- C/C(Cl)=C(/N)Br.CC(F)C(N)=O → C[C@@H](Cl)[C@@](N)(Br)OC(=N)[C@H](C)F: -3.6, 35.5
- BC(O)C#C.O[C@H]1O[C@]1(Cl)Br → B[C@@H](O)/C=C/O[C@H]1O[C@]1(Cl)Br: -26.2, 52.8
- C=Cn1nccn1.N=C(F)CF → F/C=C(\F)NCCn1nccn1: -5.1, 46.3
- C=C1CCC1P.O[C@H]1C[C@H]1Br → P[C@@H]1CC[C@H]1CO[C@H]1C[C@H]1Br: -16.9, 56.0
- C=CCC1CP1.C=NCNC → C=NCN(C)[C@H](C)C[C@@H]1CP1: -19.6, 52.0